Computed reactions, easiest found (electronic energies, gas phase; reactants and products apart; closed-shell steps only)

# CC1=CBCN1C
1. CC1(C)CBC=N1; activation energy 75.4 ± 0.5 kcal/mol; energy change +7.0 ± 0.5 kcal/mol
2. C=C1C=[BH-]C[NH+]1C; activation energy 75.5 ± 0.5 kcal/mol; energy change +34.1 ± 0.5 kcal/mol  ([1,3] hydrogen shift)
3. C/B=C/C(C)=N/C; activation energy 80.0 ± 0.5 kcal/mol; energy change +32.6 ± 0.5 kcal/mol
4. C=[N+]1C[BH-]=CC1C; activation energy 90.2 ± 0.5 kcal/mol; energy change +43.7 ± 0.5 kcal/mol  ([1,3] hydrogen shift)


# CC(CN)(CS)O[SiH3]
1. CC1(CS)CN[SiH2]O1.[H][H]; activation energy 44.5 ± 0.6 kcal/mol; energy change -0.9 ± 0.6 kcal/mol  (loss of hydrogen)
2. CC1(CN)CS[SiH2]O1.[H][H]; activation energy 49.7 ± 0.6 kcal/mol; energy change -5.0 ± 0.6 kcal/mol  (loss of hydrogen)
3. C=C(CN)CS.O[SiH3]; activation energy 64.0 ± 0.6 kcal/mol; energy change +19.1 ± 0.6 kcal/mol
4. C/C(=C\S)CN.O[SiH3]; activation energy 64.1 ± 0.6 kcal/mol; energy change +17.1 ± 0.6 kcal/mol
5. C/C(=C/N)CS.O[SiH3]; activation energy 65.5 ± 0.6 kcal/mol; energy change +13.1 ± 0.6 kcal/mol
6. C/C(=C/S)CN.O[SiH3]; activation energy 65.8 ± 0.6 kcal/mol; energy change +17.6 ± 0.6 kcal/mol
7. C=S.CC(CN)O[SiH3]; activation energy 82.5 ± 0.6 kcal/mol; energy change +31.4 ± 0.6 kcal/mol
8. CCC(S)(CN)O[SiH3]; activation energy 85.5 ± 0.6 kcal/mol; energy change +1.2 ± 0.6 kcal/mol
9. CC(C)(CN)O[SiH2]S; activation energy 87.8 ± 0.6 kcal/mol; energy change -28.0 ± 0.6 kcal/mol
10. C=C(C)CS.N[SiH2]O; activation energy 88.1 ± 2.1 kcal/mol; energy change -16.4 ± 0.6 kcal/mol


# C=C(C)/C=C/CCC
1. CCCC1C=C(C)C1; activation energy 46.3 ± 0.3 kcal/mol; energy change +10.3 ± 0.3 kcal/mol  (ring closure (ring of 4))
2. CC(C)=C[C@@H]1C[C@H]1C; activation energy 93.4 ± 0.3 kcal/mol; energy change +7.8 ± 0.3 kcal/mol


# C=NC1=CCN=C=C1Cl
1. C=C/C(N=C)=C(/Cl)C#N; activation energy 9.1 ± 0.7 kcal/mol; energy change -48.0 ± 0.7 kcal/mol  (ring opening)
2. ClC1=C=NCC2CN=C12; activation energy 34.9 ± 0.7 kcal/mol; energy change +1.6 ± 0.6 kcal/mol  (ring closure (ring of 4))
3. C=NC1=C(Cl)[C]N=CC1; activation energy 41.4 ± 0.7 kcal/mol; energy change +4.0 ± 0.6 kcal/mol  ([1,6] hydrogen shift)
4. C=Nc1ccncc1Cl; activation energy 52.9 ± 0.7 kcal/mol; energy change -76.7 ± 0.7 kcal/mol  ([1,3] hydrogen shift)


# CC[C@@H](C)[C@@](C)(F)CN
1. C=C(CN)C(C)CC.F; activation energy 59.6 ± 0.6 kcal/mol; energy change +18.4 ± 0.6 kcal/mol  (loss of hydrogen fluoride)


# CC(C)CC(C)/C=C\N
1. C.CC(C)C/C=C/C=N; activation energy 68.7 ± 0.6 kcal/mol; energy change +14.3 ± 0.6 kcal/mol  (loss of methane)
2. CC(C)CC(C)CC=N; activation energy 72.1 ± 0.6 kcal/mol; energy change -0.9 ± 0.6 kcal/mol  ([1,3] hydrogen shift)
3. C/C=C/C=N.CC(C)C; activation energy 81.5 ± 2.1 kcal/mol; energy change +16.0 ± 0.6 kcal/mol
4. C/C=C\C(C)C.C=CN; activation energy 82.7 ± 2.1 kcal/mol; energy change +23.5 ± 0.6 kcal/mol
5. C[C@@H]1C[C@H](C)C[C@@H](N)C1; activation energy 96.8 ± 0.6 kcal/mol; energy change -19.1 ± 0.6 kcal/mol


# C/C=C(/C)C=N.F/C=C/C(S)N1OS1
1. CC1=CN[C@@H]([C@H](S)N2OS2)[C@H](F)[C@H]1C; activation energy 29.9 ± 1.0 kcal/mol; energy change -42.2 ± 1.0 kcal/mol  ([4+2] cycloaddition)
2. CC[C@@](C)(C=N)[C@@H](F)/C=C(/S)N1OS1; activation energy 42.6 ± 1.0 kcal/mol; energy change -19.4 ± 1.0 kcal/mol  (addition)
3. C/C(=C/N)[C@@H](C)/C(F)=C\[C@H](S)N1OS1; activation energy 49.0 ± 1.0 kcal/mol; energy change -22.2 ± 1.0 kcal/mol  (addition)


# C[C@@H](Br)[C@]1(N)C=C(Br)[C]O1
1. CC(Br)/C(N)=C/C(Br)=C=O; activation energy 15.3 ± 2.1 kcal/mol; energy change -34.6 ± 0.7 kcal/mol  (ring opening)